Calculated barriers for different R in [R]C(C=C)CCC=C (gas phase, no zero-point energy; lowest routes found; machine-learned potential)

R = fluoro: C=CCCC(F)C=C → CC1CC=C(F)CC1

R,barrier / kcal/mol,reaction energy / kcal/mol
methyl,50.3 ± 0.3,-26.3 ± 0.3
ethynyl,45.5 ± 0.4,-28.9 ± 0.4
cyclopropyl,49.7 ± 0.4,-26.0 ± 0.4
aminomethyl,49.3 ± 0.6,-27.0 ± 0.6
isopropenyl,49.4 ± 0.4,-29.6 ± 0.4
difluoromethyl,49.1 ± 0.7,-26.6 ± 0.7
fluoro,54.6 ± 0.6,-25.8 ± 0.6
methoxycarbonyl,43.5 ± 0.5,-28.4 ± 0.5
isopropyl,49.6 ± 0.4,-26.5 ± 0.4
oxiranyl,49.8 ± 0.4,-26.5 ± 0.4
bromo,52.8 ± 0.6,-24.4 ± 0.6
chloromethyl,49.9 ± 0.6,-27.0 ± 0.6
4-fluorophenyl,47.1 ± 1.0,-28.3 ± 1.0
cyanomethyl,50.4 ± 0.7,-26.3 ± 0.7
fluoromethyl,48.2 ± 0.6,-27.3 ± 0.6
hydroxymethyl,50.8 ± 0.4,-25.6 ± 0.4
methoxy,51.2 ± 0.4,-29.5 ± 0.4